Loss of hydrogen fluoride, calculated barrier and reaction energy (electronic energies, gas phase; products apart; closed-shell steps only; ±0.6 kcal/mol)

barrier, reaction energy in kcal/mol
C=C(O)[C@@H]1N[C@@H](F)S1 | C=C(O)C1N=CS1.F | 43 | +11
CCCOC(F)CS | CCCO/C=C/S.F | 54 | +21
N=C(C(=O)C(N)(O)F)C(F)=S | F.N=C(O)C(=O)C(=N)C(F)=S | 44 | +12
C/C=C(\C)[C@@H](N)[C@H](F)Cl | C/C=C(C)/C(N)=C\Cl.F | 71 | +11
CN1O[C@@H]2CCN[C@@]1(F)C2 | CN1OC2CCN=C1C2.F | 68 | +45
CCS[C@@H](C)[C@@H](F)NO | CCSC(C)/C=N\O.F | 50 | +6
CN/C(C(C)=C=S)=C(\C)F | C=C=C(NC)C(C)=C=S.F | 76 | +24
CO[C@@](C)(O)[C@@H](C)F | C=CC(C)(O)OC.F | 62 | +16
CC[C@@](C)(F)[C@@](C)(O)Cl | C/C=C(/C)C(C)(O)Cl.F | 56 | +19
CC1(F)CSC(=O)O1 | C=C1CSC(=O)O1.F | 60 | +22
CCCCC/C(C)=C(/C)F | C=C=C(C)CCCCC.F | 70 | +28
C=C1O[C@@H](F)[C@H](F)C[C@@H]1O | C=C1OC=C(F)CC1O.F | 63 | +17
FC1NCC=NN1 | C1=NN=CNC1.F | 31 | +14
C=NC(Cl)=C=NC(C)(N)F | C=NC(Cl)=C=NC(C)=N.F | 44 | +14
CC/C=C\CC(N)(F)Cl | CC/C=C\CC(=N)Cl.F | 47 | +12